Computed reactions, easiest found (electronic energies, gas phase; products apart; closed-shell steps only; machine-learned potential)

From C#CCOC(=O)OCP(C)C
1. C=C=COC(=O)OCP(C)C; Ea = 43.8 ± 0.8 kcal/mol; reaction energy 0.0 ± 0.8 kcal/mol  ([3,3] sigmatropic shift)
2. CP(C)COC(=O)OC1=CC1; Ea = 69.2 ± 0.8 kcal/mol; reaction energy 20.8 ± 0.8 kcal/mol
3. CP(C)COC12OC=C1CO2; Ea = 90.4 ± 0.8 kcal/mol; reaction energy 60.3 ± 0.8 kcal/mol
4. CP(C)COC1=CC(=O)OC1; Ea = 94.7 ± 0.8 kcal/mol; reaction energy -30.3 ± 0.8 kcal/mol
5. CP(C)COC1OC=C=CO1; Ea = 98.6 ± 0.8 kcal/mol; reaction energy 45.4 ± 0.8 kcal/mol

---

From COC(=O)COC(=O)OCBr
1. C=O.COC(=O)COC(=O)Br; Ea = 56.0 ± 0.8 kcal/mol; reaction energy 25.1 ± 0.8 kcal/mol  (loss of formaldehyde)
2. COC1=COC(O)(OCBr)O1; Ea = 62.2 ± 0.8 kcal/mol; reaction energy 41.2 ± 0.8 kcal/mol
3. CO.O=C=COC(=O)OCBr; Ea = 79.8 ± 0.8 kcal/mol; reaction energy 51.2 ± 0.8 kcal/mol  (loss of methanol)
4. COC(=O)CO[C@]1(O)O[C@@H]1Br; Ea = 87.8 ± 0.8 kcal/mol; reaction energy 33.8 ± 0.8 kcal/mol
5. O=C(OCBr)OCC1(O)CO1; Ea = 94.1 ± 2.1 kcal/mol; reaction energy 28.0 ± 0.8 kcal/mol

---

From CSCOC(=O)OCCCl
1. C=CCl.CSCOC(=O)O; Ea = 53.5 ± 0.7 kcal/mol; reaction energy 15.6 ± 0.7 kcal/mol
2. C=COC(=O)OCSC.Cl; Ea = 67.5 ± 0.7 kcal/mol; reaction energy 18.9 ± 0.7 kcal/mol  (loss of hydrogen chloride)
3. CSCOC(=O)OC(C)Cl; Ea = 76.2 ± 0.7 kcal/mol; reaction energy -2.8 ± 0.7 kcal/mol

---

From CSCOC(=O)OCNC(C)=O
1. C=NC(C)=O.CSCOC(=O)O; Ea = 34.1 ± 0.8 kcal/mol; reaction energy 26.2 ± 0.8 kcal/mol
2. C=C=O.CSCOC(=O)OCN; Ea = 84.8 ± 0.8 kcal/mol; reaction energy 43.6 ± 0.8 kcal/mol  (loss of ketene)
3. C.CSCOC(=O)OCN=C=O; Ea = 89.1 ± 0.8 kcal/mol; reaction energy 20.1 ± 0.8 kcal/mol  (loss of methane)
4. CC(=O)NCOC(=O)CSCO; Ea = 93.8 ± 0.8 kcal/mol; reaction energy 4.4 ± 0.8 kcal/mol

---

From CC1=C(N)OC1C
1. C/C=C(\C)C(N)=O; Ea = 21.0 ± 0.5 kcal/mol; reaction energy -36.3 ± 0.5 kcal/mol  (ring opening)
2. C/C=C(/C)C(N)=O; Ea = 24.5 ± 0.5 kcal/mol; reaction energy -34.8 ± 0.5 kcal/mol  (ring opening)
3. CC#CN.CC=O; Ea = 57.4 ± 0.5 kcal/mol; reaction energy 23.9 ± 0.5 kcal/mol  (retro-[2+2] cycloaddition)

---

From C=CCOC(=O)OCS(C)(=O)=O
1. C=CCOC(=O)OC=S(C)(=O)O; Ea = 61.3 ± 0.8 kcal/mol; reaction energy 50.9 ± 0.8 kcal/mol  ([1,3] hydrogen shift)
2. C=CCOC(=O)OCS(=C)(=O)O; Ea = 64.5 ± 0.8 kcal/mol; reaction energy 46.7 ± 0.8 kcal/mol  ([1,3] hydrogen shift)
3. C=CCOC1(O)OCS(=C)(=O)O1; Ea = 65.4 ± 0.8 kcal/mol; reaction energy 58.0 ± 0.8 kcal/mol
4. CS(=O)(=O)COC1(O)CC=CO1; Ea = 81.7 ± 0.8 kcal/mol; reaction energy 6.1 ± 0.8 kcal/mol

---

From CC[C@H]1NC[C@@H]1C#N
1. C=CC#N.CCC=N; Ea = 49.2 ± 0.6 kcal/mol; reaction energy 12.5 ± 0.6 kcal/mol  (retro-[2+2] cycloaddition)
2. C=N.CC/C=C/C#N; Ea = 51.1 ± 0.6 kcal/mol; reaction energy 14.8 ± 0.6 kcal/mol  (retro-[2+2] cycloaddition)
3. CC[C@@H]1[C@@H]2CN1C2=N; Ea = 110.0 ± 0.6 kcal/mol; reaction energy 48.3 ± 0.6 kcal/mol

---

From C=CC1(C)N=CC[SiH2]1
1. CC1=CC[SiH2]CC=N1; Ea = 38.1 ± 0.6 kcal/mol; reaction energy -10.8 ± 0.6 kcal/mol  ([1,3] shift of a group)
2. C=CC(=C)[SiH2]CC=N; Ea = 67.6 ± 0.6 kcal/mol; reaction energy 8.6 ± 0.6 kcal/mol
3. C#C.CC1=NCC[SiH2]1; Ea = 68.9 ± 0.6 kcal/mol; reaction energy 38.4 ± 0.6 kcal/mol  (loss of acetylene)
4. C.C=CC1=NC=C[SiH2]1; Ea = 69.5 ± 0.6 kcal/mol; reaction energy 16.1 ± 0.6 kcal/mol  (loss of methane)

---

From COC1=CC(C)=NC1(C)N
1. COC1(C)C=C(C)N=C1N; Ea = 41.1 ± 0.7 kcal/mol; reaction energy -3.6 ± 0.7 kcal/mol  ([1,5] shift of a group)
2. COC1(N)C=C(C)N=C1C; Ea = 47.6 ± 0.7 kcal/mol; reaction energy 5.2 ± 0.7 kcal/mol  ([1,5] shift of a group)
3. COc1cc(C)n(C)c1N; Ea = 59.9 ± 0.7 kcal/mol; reaction energy 1.1 ± 0.7 kcal/mol  ([1,5] shift of a group)
4. CC1=N[C@](C)(N)C(=O)[C@@H]1C; Ea = 63.0 ± 2.1 kcal/mol; reaction energy -18.1 ± 0.7 kcal/mol  ([1,3] shift of a group)
5. CO[C@H]1C=C(C)N2C[C@]12N; Ea = 82.2 ± 0.7 kcal/mol; reaction energy 26.2 ± 0.7 kcal/mol

---

From CS[C@H](C)[C@@H](Cl)C1CC1
1. CSC(C)/C=C\CCCl; Ea = 65.6 ± 0.7 kcal/mol; reaction energy -4.8 ± 0.6 kcal/mol
2. CSC(C)C=C1CC1.Cl; Ea = 66.3 ± 0.6 kcal/mol; reaction energy 28.0 ± 0.6 kcal/mol  (loss of hydrogen chloride)

---

From C=C(Br)C(=N)C(=C)C[SiH3]
1. C=C(Br)C1=C(C)C[SiH2]N1; Ea = 48.0 ± 0.7 kcal/mol; reaction energy -34.9 ± 0.6 kcal/mol
2. C=C1C[SiH2]N/C1=C(\C)Br; Ea = 49.9 ± 0.6 kcal/mol; reaction energy -33.6 ± 0.6 kcal/mol
3. C=C(Br)[C-]1[NH2+][SiH2]CC1=C; Ea = 51.0 ± 2.1 kcal/mol; reaction energy 15.9 ± 0.6 kcal/mol
4. C=C1C[SiH2]N/C1=C(/C)Br; Ea = 55.2 ± 0.6 kcal/mol; reaction energy -38.1 ± 0.6 kcal/mol

---

From CC(=O)CCOC(=O)OCCl
1. C=CC(C)=O.O=C(O)OCCl; Ea = 45.0 ± 0.8 kcal/mol; reaction energy 15.3 ± 0.8 kcal/mol
2. CC1=CCOC(O)(OCCl)O1; Ea = 52.3 ± 0.8 kcal/mol; reaction energy 18.6 ± 0.8 kcal/mol
3. C/C(O)=C\COC(=O)OCCl; Ea = 67.9 ± 0.8 kcal/mol; reaction energy 11.3 ± 0.8 kcal/mol  ([1,3] hydrogen shift)
4. C=C(O)CCOC(=O)OCCl; Ea = 69.9 ± 0.8 kcal/mol; reaction energy 11.6 ± 0.8 kcal/mol  ([1,3] hydrogen shift)
5. C=COC(=O)OCCl.CC=O; Ea = 89.5 ± 0.8 kcal/mol; reaction energy 33.2 ± 0.8 kcal/mol  (loss of acetaldehyde)
6. CC(=O)CCO[C]O.O=CCl; Ea = 100.5 ± 0.8 kcal/mol; reaction energy 58.4 ± 0.8 kcal/mol